Isomers, calculated energies in kcal/mol (gas phase, electronic energies; best shapes found; machine-learned potential, ±0.3 kcal/mol)

| isomer | energy |
|---|---|
| C=CC1CCC(=O)O1 | 0.0 |
| C/C=C\C=C\C(=O)O | 0.5 |
| C=C/C=C/CC(=O)O | 4.3 |
| O=C(O)CC1C=CC1 | 15.2 |
| O[C@]12C[C@H]1C=CCO2 | 34.2 |
| OC1CC=C=CCO1 | 54.5 |

| isomer | energy |
|---|---|
| C=C1C=CC1=C | 0.0 |
| C#CC(=C)C=C | 2.5 |
| C#CC1=CCC1 | 11.3 |